Isomers, calculated energies in kcal/mol (electronic energies, gas phase; best shapes found; from a machine-learned potential)

| isomer | energy |
|---|---|
| CC1(Cl)CCOC=N1 | 0.0 |
| C/N=C(/C)CC(=O)Cl | 5.1 ± 0.6 |
| CC1(Cl)C=COCN1 | 8.5 ± 0.6 |
| C=NC(C)(Cl)CC=O | 14.7 ± 0.6 |
| C=N[C@@H](C)[C@@H](Cl)C=O | 19.6 ± 0.6 |

| isomer | energy |
|---|---|
| C=C(CC(C)O)C(=O)Br | 0.0 |
| C=C(CC(C)=O)C(O)Br | 0.4 ± 0.6 |
| CC1C/C(=C(/O)Br)CO1 | 9.9 ± 0.6 |
| C/C=C/C(CO)=C(/O)Br | 16.6 ± 0.6 |
| C=CC/C(CO)=C(/O)Br | 21.4 ± 0.6 |

| isomer | energy |
|---|---|
| CC/C=N/N | 0.0 |
| CCCN=N | 4.9 ± 0.3 |
| C=NNCC | 7.3 ± 0.3 |
| C=[N+]([NH-])CC | 24.5 ± 0.4 |

| isomer | energy |
|---|---|
| C[Si](C)(C)OC1CCCO1 | 0.0 |
| C[Si](C)(C)O/C=C\CCO | 15.5 ± 0.7 |
| C[Si](C)(C)OCC1CCO1 | 27.8 ± 0.7 |

| isomer | energy |
|---|---|
| C#CC1(N=C)CCC(=O)O1 | 0.0 |
| C#CC1(CCC(=O)O)C=N1 | 22.0 ± 0.7 |
| C#CC12CCC(=O)ON1C2 | 45.0 ± 0.7 |
| O=NCC1=C=CC(=O)CC1 | 64.4 ± 0.7 |

| isomer | energy |
|---|---|
| CC/C(N)=C(\Br)C(=O)CN | 0.0 |
| CCC(=N)/C(Br)=C(\O)CN | 8.1 ± 0.7 |
| CCC(=N)C(Br)/C(O)=C/N | 8.7 ± 0.7 |
| NC/C(O)=C(\Br)C1(N)CC1 | 28.3 ± 0.7 |
| CC/C(N)=C(\Br)C1(O)CN1 | 28.9 ± 0.7 |

| isomer | energy |
|---|---|
| C/C=C(/C)CNC=O | 0.0 |
| C[C@@H]1C=NC[C@@]1(C)O | 2.9 ± 0.6 |
| C[C@@H]1[C@@H]2NC[C@@]1(C)O2 | 23.6 ± 0.6 |

| isomer | energy |
|---|---|
| CC1=NCCC(=C(C)C)S1 | 0.0 |
| C=C(C)C(=S)CC/N=C/C | 22.1 ± 0.7 |
| C=C=NCCC(=S)C(C)C | 31.9 ± 0.7 |

| isomer | energy |
|---|---|
| N=C(SO)C(=S)Cl | 0.0 |
| [NH-]C(=C=[S+]Cl)SO | 28.9 ± 0.5 |
| OS/C(C=S)=N\Cl | 29.2 ± 0.5 |
| OSC(=C=S)NCl | 39.7 ± 0.5 |

| isomer | energy |
|---|---|
| C[Si](C)(C)OC1C=CCC1 | 0.0 |
| C=CCC1CO[Si](C)(C)C1 | 5.5 ± 0.7 |
| C/C=C/C=C/O[Si](C)(C)C | 9.9 ± 0.7 |
| C=C/C=C/CO[Si](C)(C)C | 15.3 ± 0.7 |
| C=CC/C=C/O[Si](C)(C)C | 16.8 ± 0.7 |